Loss of hydrogen chloride, calculated (gas phase, no zero-point energy; products apart; closed-shell steps only; ±0.6 kcal/mol)

(reaction energy, barrier; kcal/mol)
- CNC(C)(Cl)C1=NC1 → C/N=C(\C)C1=NC1.Cl: 13.8, 19.2
- CO[C@H](C)C[C@](C)(O)Cl → C=C(O)CC(C)OC.Cl: 24.2, 30.4
- N#CC/C(F)=C/C(=S)Cl → Cl.N#CCC(F)=C=C=S: 30.3, 49.9
- OOC1=NN=C=C2NC2(Cl)C1 → Cl.OOC1=NN=C=C2N=C2C1: 41.4, 62.9
- NCC(Cl)C(=O)Cl → Cl.N/C=C/C(=O)Cl: 3.4, 65.3
- C[C@H]1[C@H](/C=C/Cl)[C@]1(Cl)C=O → CC1C(C=O)=C1/C=C/Cl.Cl: 38.2, 80.7